N#CCO with 10 partners: lowest computed barriers found (gas phase, no zero-point energy; relative to separate molecules; from a machine-learned potential)

| partner | products | barrier (kcal/mol) | reaction energy (kcal/mol) |
|---|---|---|---|
| dimethylborane | CB(C)/N=C/CO | 8.6 ± 0.5 | -40.1 ± 0.5 |
| formonitrile oxide | OCc1ncno1 | 13.1 ± 0.5 | -55.4 ± 0.5 |
| cyclopentadiene | OCC1=N[C@H]2C=C[C@@H]1C2 | 23.4 ± 0.6 | -8.0 ± 0.6 |
| N,N-dimethylvinylamine | CC(OCC#N)N(C)C | 25.0 ± 0.6 | -19.2 ± 0.6 |
| pyrrole | OCC1=N[C@H]2C=C[C@@H]1N2 | 33.6 ± 0.6 | +18.1 ± 0.6 |
| furan | OCC1=N[C@H]2C=C[C@@H]1O2 | 33.9 ± 0.6 | +10.7 ± 0.6 |
| boron trifluoride | OC/C(F)=N/B(F)F | 34.4 ± 0.6 | +8.9 ± 0.6 |
| aniline | N=C1C=CC=CC1C(=N)CO | 35.5 ± 0.8 | +16.3 ± 0.8 |
| ethanol | CCOC(=N)CO | 49.5 ± 0.5 | -16.8 ± 0.5 |
| phosphine | N=C(P)CO | 50.7 ± 0.4 | -11.1 ± 0.4 |